Isomers, calculated energies in kcal/mol (gas phase, electronic energies; best shapes found; machine-learned potential, ±0.5 kcal/mol)

isomer,energy
C/C=C/OC1COCN1,0.0
C=C(NCO)O/C=C/C,3.4
C=NC(CO)O/C=C/C,6.7
C/C=C/O/C=N\COC,10.8

isomer,energy
CB1[C@H]2[C@H](C)[C@@H]12,0.0
CB=C/C=C/C,8.0
C=B[C@H]1C[C@@H]1C,12.4
CBC1C=C1C,23.0